Calculated reactions, lowest barriers found (gas phase, electronic energies; reactants and products apart; closed-shell steps only; machine-learned potential)

reaction, barrier, reaction energy (kJ/mol)
C[C@]12CO[C@@]1(N)SS2 -> CC(=S)COC(N)=S | 155 ± 2 | -76 ± 2
C[C@]12CO[C@@]1(N)SS2 -> C=O.CC1=C(N)SS1 | 162 ± 2 | 60 ± 2
C[C@]12CO[C@@]1(N)SS2 -> CC1COC(=N)SS1 | 348 ± 2 | -73 ± 2
CC(C)OC(C)CF -> C=C(C)OC(C)C.F | 271 ± 2 | 39 ± 2
CC(C)OC(C)CF -> C=CCF.CC(C)O | 287 ± 2 | 79 ± 2
CC(C)OC(C)CF -> C=CC.CC(O)CF | 294 ± 2 | 69 ± 2
CC(C)OC(C)CF -> CCC(F)OC(C)C | 341 ± 2 | -41 ± 2
CC(C)OC(C)CF -> CC(=O)CF.CCC | 370 ± 9 | 18 ± 2
NC1=C(C=O)C1S -> N=C1/C(=C\O)C1S | 105 ± 2 | 38 ± 2
NC1=C(C=O)C1S -> NC(=C=CO)C=S | 110 ± 3 | -38 ± 2
NC1=C(C=O)C1S -> N[C]/C(C=O)=C\S | 131 ± 2 | -9 ± 2
NC1=C(C=O)C1S -> N/C(C=S)=C\C=O | 133 ± 2 | -152 ± 2
NC1=C(C=O)C1S -> N=C1C=C1C=O.S | 177 ± 2 | 119 ± 2
NC1=C(C=O)C1S -> N[C@]12S[C@H]1[C@@H]2C=O | 192 ± 2 | 2 ± 2
NC1=C(C=O)C1S -> NC1=CC1=C=O.S | 215 ± 2 | 171 ± 2
NC1=C(C=O)C1S -> NC1=CC/1=C\OS | 248 ± 9 | 161 ± 2
C=C1NC(C)N1.FC1CN=NC1 -> C[C@@H]1N[C@@](C)(N2C[C@H](F)C=N2)N1 | 116 ± 4 | -100 ± 4
C=C1NC(C)N1.FC1CN=NC1 -> C[C@@H]1N[C@H](CN2C[C@H](F)C=N2)N1 | 218 ± 4 | -57 ± 4
C[C@H](Cl)[C@H]1C(=O)N(C)O[C@H]1C -> C=C[C@H]1C(=O)N(C)O[C@H]1C.Cl | 246 ± 3 | 90 ± 3
C[C@H](Cl)[C@H]1C(=O)N(C)O[C@H]1C -> C/C=C1/C(=O)N(C)OC1C.Cl | 247 ± 3 | 68 ± 3
C[C@H](Cl)[C@H]1C(=O)N(C)O[C@H]1C -> C=C[C@H](C(=O)N(C)O)[C@H](C)Cl | 277 ± 3 | 56 ± 3
C[C@H](Cl)[C@H]1C(=O)N(C)O[C@H]1C -> C[C@H](Cl)C1=C([O-])N(C)[OH+][C@H]1C | 319 ± 3 | 266 ± 3
C[C@H](Cl)[C@H]1C(=O)N(C)O[C@H]1C -> C=NO[C@@H](C)[C@H](C=O)[C@H](C)Cl | 366 ± 3 | 99 ± 3
C=COC(N)=S.CC(N)CCP -> C[C@@H](CCP)N[C@@H](C)OC(N)=S | 209 ± 4 | -106 ± 4
C=COC(N)=S.CC(N)CCP -> CC(N)CCPCCOC(N)=S | 235 ± 4 | -110 ± 4
C=COC(N)=S.CC(N)CCP -> C=CO[C@]([NH3+])([S-])PCC[C@@H](C)N | 259 ± 4 | 75 ± 4
CC[C@H](C)[C@@H](P)CC -> C/C=C/C(C)CC.P | 287 ± 2 | 90 ± 2
CC[C@H](C)[C@@H](P)CC -> CCC=P.CCCC | 347 ± 2 | 86 ± 2
CC[C@H](C)[C@@H](P)CC -> CC.CCC(C)C=P | 372 ± 2 | 79 ± 2
CC[C@H](C)[C@@H](P)CC -> C=C.CCC(P)CC | 477 ± 3 | 109 ± 2
CC1=CCNSC1N -> C/C(C=N)=C/CNS | 185 ± 9 | 71 ± 2
CC1=CCNSC1N -> CC1(C=N)CCNS1 | 234 ± 2 | -14 ± 2
CC1=CCNSC1N -> CC1=CSNC=C1.N | 257 ± 2 | 61 ± 2